Reactions found by calculation (electronic energies, gas phase; reactants and products apart; closed-shell steps only)

reactant: C[C@H](CCP)C1=C[O:1][C@H:2]2[O:3][C@@H:4]12
product: CC(CCP)/C(C=[O:1])=[CH:4]/[CH:2]=[O:3]
bonds: broken O1-C2, O3-C4
barrier: 18.7 ± 0.8 kcal/mol
reaction energy: -16.0 ± 0.8 kcal/mol

reactant: C[C@H](CCP)C1=CO[C@H:1]2[O:2][C@@H:3]12
product: CC(CCP)C1=CO[CH2:1][C:3]1=[O:2]
bonds: broken C1-O2, C3-H4; formed C1-H4
barrier: 46.8 ± 0.8 kcal/mol
reaction energy: -29.4 ± 0.8 kcal/mol

reactant: CC(=C=O)C1=C(C)[CH2:1][CH:2]1C
product: CC(=C=O)/C(C(C)=[CH2:1])=[CH:2]/C
bonds: broken C1-C2
barrier: 40.5 ± 0.4 kcal/mol
reaction energy: -3.8 ± 0.4 kcal/mol

reactant: CC(C1=[C:2]([CH3:3])CC1C)=[C:1]=O
product: CC1=C2[C@@H](C)C[C@@H:2]2[CH2:3][C:1]1=O
bonds: broken C3-H4; formed C1-C3, C2-H4
barrier: 73.4 ± 0.4 kcal/mol
reaction energy: -15.1 ± 0.4 kcal/mol

reactant: CC1CC([CH3:4])=[C:3]1[C:1](C)=[C:2]=O
product: C[C@@H]1CC(=[CH2:4])[C@:3]12[C@H:1](C)[C:2]2=O
bonds: broken C4-H5; formed C1-H5, C2-C3
barrier: 78.3 ± 0.4 kcal/mol
reaction energy: 24.5 ± 0.4 kcal/mol

reactant: CO[C:4]1=[CH:5]PC1.C[N:1]1[S:2][C:3]1(F)F
product: CO[C@@:4]12CP[C@@H:5]1[S:2]2.C[N:1]=[C:3](F)F
bonds: broken N1-S2, S2-C3; formed S2-C4, S2-C5
barrier: 14.4 ± 0.9 kcal/mol
reaction energy: -19.2 ± 0.8 kcal/mol

reactant: CC[C:1](OC)([NH:2]C)[N:3](N)PC
product: CC/[C:1](OC)=[N:2]/C.CP[NH:3]N
bonds: broken C1-N3, N2-H4; formed N3-H4
barrier: 54.6 ± 0.8 kcal/mol
reaction energy: 11.5 ± 0.8 kcal/mol

reactant: CC[C:1](N(N)PC)([NH:2]C)[O:3][CH3:4]
product: CC[C-:1](N(N)PC)[NH2+:2]C.[O:3]=[CH2:4]
bonds: broken C1-O3, C4-H5; formed N2-H5
barrier: 79.8 ± 0.8 kcal/mol
reaction energy: 71.1 ± 0.8 kcal/mol

reactant: CCC(NC)(N(N)P[CH3:3])[O:1][CH3:2]
product: CCC(NC)(N(N)P[CH2:3][CH3:2])[OH:1]
bonds: broken O1-C2, C3-H4; formed O1-H4, C2-C3
barrier: 98.5 ± 2.1 kcal/mol
reaction energy: -13.4 ± 0.8 kcal/mol

reactant: CC[C@H:1]1CCC(=[C:2]=S)[O:3][C@@H:4]1C
product: CC/[C:1](CCC([CH:2]=S)=[O:3])=[CH:4]\C
bonds: broken C1-H5, O3-C4; formed C2-H5
barrier: 57.5 ± 0.8 kcal/mol
reaction energy: -3.9 ± 0.8 kcal/mol

reactant: CC[C@H]1CC[C:1](=[C:2]=S)O[C@@H:3]1C
product: CC[C@H]1CC[C@:1]2([CH:2]=S)O[C@:3]12C
bonds: broken C3-H4; formed C1-C3, C2-H4
barrier: 60.6 ± 0.8 kcal/mol
reaction energy: -6.9 ± 0.8 kcal/mol

reactant: CC[C@H]1CCC(=C=S)[O:1][C@@H:2]1[CH3:3]
product: CCC(CCC(=C=S)[OH:1])[CH:2]=[CH2:3]
bonds: broken O1-C2, C3-H4; formed O1-H4
barrier: 65.3 ± 0.8 kcal/mol
reaction energy: 16.2 ± 0.8 kcal/mol

reactant: CC[C@H]1CCC(=[C:1]=S)[O:2][C@@H:3]1C
product: CC[C@H]1CCC(=[O:2])[C:1](=S)[C@@H:3]1C
bonds: broken O2-C3; formed C1-C3
barrier: 66.2 ± 0.8 kcal/mol
reaction energy: -25.1 ± 0.8 kcal/mol

reactant: B[C@H]1C[C@H]([NH2:1])[C@@H](C/[CH:2]=[CH:3]\C)O1
product: B[C@H]1C[C@H]2[C@@H](C[CH2:2][C@H:3](C)[NH:1]2)O1
bonds: broken N1-H4; formed N1-C3, C2-H4
barrier: 67.1 ± 0.8 kcal/mol
reaction energy: -12.2 ± 0.8 kcal/mol

reactant: B[C@@H]1O[C@H](C/[CH:2]=[CH:3]\C)[C@@H](N)[CH2:1]1
product: B[C@@H]1O[C@@H]2C[C@H:2]([CH2:3]C)[C@H:1]1[C@@H]2N
bonds: broken C1-H4; formed C1-C2, C3-H4
barrier: 70.9 ± 0.8 kcal/mol
reaction energy: -13.4 ± 0.8 kcal/mol